Lowest calculated barriers found (gas phase, no zero-point energy; products apart; closed-shell steps only; ±0.02 eV)

reaction, barrier, reaction energy (eV)
CN(C)OCN -> C=N.CN(C)O | 2.39 | 0.93
CN(C)OCN -> C=NC.NCO | 2.57 | -0.62
CC1=NCC(O)=CC1 -> CC1=NCC(=O)CC1 | 2.68 | -0.31
CC1=NCC(O)=CC1 -> CC1=CCC2(O)CN12 | 3.04 | 0.89
CC1=NCC(O)=CC1 -> CC1=NC=C=CC1.O | 3.92 | 2.60
CC1=NCC(O)=CC1 -> C/N=C(/C)CC=C=O | 3.96 | 0.88